Isomers by computed energy, kcal/mol (electronic energies, gas phase; best shapes found; ±0.7 kcal/mol)

| isomer | energy |
|---|---|
| CNS/C(=C\O)C(=O)/N=C\S | 0.0 |
| CNSC(=C=NC=S)C(O)O | 33.3 |
| CNSC1=C(/N=C\S)OC1O | 33.5 |

| isomer | energy |
|---|---|
| C[C@]1(N)O[C@H](S)[SiH2]C1=S | 0.0 |
| CC(=N)C(=S)[SiH2]C(O)S | 1.2 |
| CC(N)(O)C(=S)[SiH2]C=S | 4.0 |